Computed reactions, easiest found (gas phase, electronic energies; reactants and products apart; closed-shell steps only; from a machine-learned potential)

From CN1CNCS1.N#CS/C=C/Br
* CN1CN(C(Br)CSC#N)CS1, activation energy 42.5 ± 0.8 kcal/mol   energy change -20.7 ± 0.8 kcal/mol
* CN1CN(C(=N)S/C=C/Br)CS1, activation energy 47.8 ± 0.8 kcal/mol   energy change -14.6 ± 0.8 kcal/mol

From N#CC(=O)OC1CC1
* C=CCOC(=O)C#N, activation energy 53.0 ± 0.6 kcal/mol   energy change -6.9 ± 0.6 kcal/mol
* C1=CC1.N#CC(=O)O, activation energy 63.8 ± 0.7 kcal/mol   energy change 41.6 ± 0.6 kcal/mol
* N#CC(=O)CCC=O, activation energy 68.0 ± 0.6 kcal/mol   energy change -13.0 ± 0.6 kcal/mol
* C=C(C)OC(=O)C#N, activation energy 71.5 ± 0.6 kcal/mol   energy change -9.7 ± 0.6 kcal/mol
* N=C=C=O.O=C1CC1, activation energy 85.3 ± 0.6 kcal/mol   energy change 75.3 ± 0.6 kcal/mol
* N=C1C(=O)O[C@@H]2C[C@H]12, activation energy 93.9 ± 0.6 kcal/mol   energy change -4.9 ± 0.6 kcal/mol

From CCC(Cl)(CO)C(C)=O
* C=O.CC/C(Cl)=C(\C)O, activation energy 45.0 ± 0.6 kcal/mol   energy change 29.7 ± 0.6 kcal/mol
* CC/C(=C/O)C(C)=O.Cl, activation energy 65.0 ± 0.6 kcal/mol   energy change 6.5 ± 0.6 kcal/mol
* C/C(O)=C(/Cl)CO.C=C, activation energy 66.7 ± 0.6 kcal/mol   energy change 37.8 ± 0.6 kcal/mol
* CC(=O)[C@@H](CO)[C@@H](C)Cl, activation energy 69.2 ± 0.7 kcal/mol   energy change 1.4 ± 0.6 kcal/mol
* C=C(O)C(Cl)(CC)CO, activation energy 71.7 ± 0.6 kcal/mol   energy change 12.9 ± 0.6 kcal/mol
* C.CCC1(Cl)COC1=O, activation energy 85.6 ± 0.6 kcal/mol   energy change 13.6 ± 0.6 kcal/mol
* C=C=O.CCC(Cl)CO, activation energy 96.2 ± 0.7 kcal/mol   energy change 28.2 ± 0.6 kcal/mol
* C=O.CCC(Cl)C(C)=O, activation energy 101.9 ± 0.6 kcal/mol   energy change 22.9 ± 0.6 kcal/mol

From CC(C)/C(Cl)=C/CO
* CC(C)=C=CCO.Cl, activation energy 67.9 ± 0.6 kcal/mol   energy change 28.8 ± 0.6 kcal/mol
* C=CC(O)(Cl)C(C)C, activation energy 69.6 ± 0.6 kcal/mol   energy change -4.1 ± 0.6 kcal/mol
* C=C=C(Cl)C(C)C.O, activation energy 75.2 ± 0.6 kcal/mol   energy change 24.6 ± 0.6 kcal/mol
* CC(C)[C@@H](Cl)[C@@H]1CO1, activation energy 76.6 ± 0.6 kcal/mol   energy change 10.8 ± 0.6 kcal/mol
* C=CC(Cl)=C(C)C.O, activation energy 83.2 ± 0.6 kcal/mol   energy change 8.3 ± 0.6 kcal/mol
* C=C(Cl)C(C)C.C=O, activation energy 89.9 ± 0.6 kcal/mol   energy change 19.4 ± 0.6 kcal/mol

From C=C(S)C(C)(C)O
* CC(=S)C(C)(C)O, activation energy 55.8 ± 0.5 kcal/mol   energy change -5.9 ± 0.5 kcal/mol
* CC(=[SH+])C(C)(C)[O-], activation energy 60.4 ± 0.5 kcal/mol   energy change 56.5 ± 0.5 kcal/mol
* C=C(C)C(=C)S.O, activation energy 69.8 ± 0.5 kcal/mol   energy change 13.4 ± 0.5 kcal/mol
* C.C=C(S)C(C)=O, activation energy 87.6 ± 0.5 kcal/mol   energy change 5.7 ± 0.5 kcal/mol

From C[C@@]1(C=O)CCNC[C@@H]1F
* C=C[C@@](C)(C=O)[C@@H](F)CN, activation energy 73.8 ± 0.8 kcal/mol   energy change 17.1 ± 0.7 kcal/mol
* C=C1CCNCC1F.C=O, activation energy 78.8 ± 0.7 kcal/mol   energy change 31.1 ± 0.7 kcal/mol
* C[C@H]1CCNC[C@@H]1F.[C-]#[O+], activation energy 80.2 ± 0.7 kcal/mol   energy change -0.7 ± 0.7 kcal/mol
* C[C@H](F)[C@](C)(C=O)CC=N, activation energy 90.9 ± 2.1 kcal/mol   energy change 9.5 ± 0.7 kcal/mol
* C=NCC(F)C(C)(C)C=O, activation energy 112.1 ± 0.8 kcal/mol   energy change 16.3 ± 0.7 kcal/mol